Loss of methanethiol: 7 computed examples (gas phase, electronic energies; products apart; closed-shell steps only; ±2 kJ/mol)

(reaction energy; kJ/mol)
CSC(C)(S)C1=CCCO1 → CC(=S)C1=CCCO1.CS: 70
C/N=C(\CC(O)SC)C(=S)Cl → C/N=C(\CC=O)C(=S)Cl.CS: 64
C[Si](F)(S)C(=O)CS → CS.C[Si](F)([S-])C#[O+]: 74
CSC/C(C#N)=C/O → C=C(C#N)C=O.CS: 87
CCC(Cl)(SC)S[SiH2]N → C/C=C(\Cl)S[SiH2]N.CS: 85
C/C=C\CSSC → C/C=C\C=S.CS: 99
CSCCNCCl → C=CNCCl.CS: 80